Calculated reaction energies (gas phase, electronic energies; products apart; machine-learned potential, ±0.6 kcal/mol)

# CCOC(=N)C#CC=N
* C=C.N=CC#CC(N)=O, reaction energy 7.5 kcal/mol  (loss of ethylene)
* CC=O.N=C=C=CC=N, reaction energy 22.0 kcal/mol  (loss of acetaldehyde)
* CCOC1=NC1=C=CN, reaction energy 35.4 kcal/mol
* CCOC(N)=C=C=C=N, reaction energy 23.9 kcal/mol  ([1,5] hydrogen shift)
* C#CC(=N)OCC.C#N, reaction energy 10.5 kcal/mol  (loss of hydrogen cyanide)